Lowest calculated barriers found (electronic energies, gas phase; relative to separate molecules)

reaction, barrier, reaction energy (kcal/mol)
CN(C)C1=CC1.Cl >> CN(C)C1(Cl)CC1  -2 ± 1  -43 ± 1
CCC1NC(=C=N)C(=C=O)O1 >> CCC1NC(C#N)=C(C=O)O1  30 ± 1  -43 ± 1
CCC1NC(=C=N)C(=C=O)O1 >> CCC1NC(C#N)=C([C]O)O1  39 ± 1  5 ± 1
CCC1NC(=C=N)C(=C=O)O1 >> CCc1[nH+]c(=C=N)/c(=C\[O-])o1  57 ± 1  7 ± 1
CCC1NC(=C=N)C(=C=O)O1 >> C/C=C/OC(=C=O)C(=N)C=N  60 ± 1  -11 ± 1
CCC1NC(=C=N)C(=C=O)O1 >> N=C[C@]12CC[C@H](N1)OC2=C=O  67 ± 2  -21 ± 1